Computed reactions, easiest found (electronic energies, gas phase; reactants and products apart; closed-shell steps only; from a machine-learned potential)

SCBr

| product | barrier (kcal/mol) | reaction energy (kcal/mol) | kind |
|---|---|---|---|
| Br.C=S | 43.5 ± 0.2 | 21.1 ± 0.3 | loss of hydrogen bromide |
| CSBr | 72.8 ± 0.3 | -2.9 ± 0.2 |  |
| S=CBr.[H][H] | 88.5 ± 0.2 | 33.7 ± 0.2 | loss of hydrogen |

---

C=C=NC1COCC1=O

| product | barrier (kcal/mol) | reaction energy (kcal/mol) | kind |
|---|---|---|---|
| N#CCOC1=CCOC1 | 34.8 ± 0.6 | -6.4 ± 0.6 | [3,3] sigmatropic shift |
| CC#N.O=C1C=COC1 | 37.3 ± 0.6 | -21.1 ± 0.6 |  |
| C=C1N=C2COCC2O1 | 52.7 ± 0.6 | -8.0 ± 0.6 |  |
| CC#[N+]C1=C([O-])COC1 | 61.7 ± 0.7 | 11.8 ± 0.6 | [1,4] hydrogen shift |
| C=C1NC2=C(COC2)O1 | 68.8 ± 0.6 | 3.9 ± 0.6 |  |

---

CN(C)CBr.S

| product | barrier (kcal/mol) | reaction energy (kcal/mol) | kind |
|---|---|---|---|
| CNCBr.CS | 71.5 ± 0.4 | 0.2 ± 0.4 |  |

---

CN[C@@]1(C)[C@@H](N=O)O[C@H]1O

| product | barrier (kcal/mol) | reaction energy (kcal/mol) | kind |
|---|---|---|---|
| CN/C(C)=C\N=O.O=CO | 59.8 ± 2.1 | -18.9 ± 0.7 | retro-[2+2] cycloaddition |
| CN[C@@]1(C)/C(=N\O)O[C@H]1O | 62.0 ± 0.7 | -20.6 ± 0.7 | [1,3] hydrogen shift |